Calculated reactions, lowest barriers found (gas phase, no zero-point energy; relative to separate molecules; machine-learned potential, ±0.5 kcal/mol)

reaction, barrier, reaction energy (kcal/mol)
C1=CCC=C1.CC(=C=O)C1CCC1 -> C[C@@]1(C2CCC2)C(=O)[C@H]2C=C[C@@H]1C2 | 26.9 | -33.1